Loss of fluoromethane, calculated barrier and reaction energy (gas phase, no zero-point energy; products apart; closed-shell steps only; ±0.5 kcal/mol)

barrier, reaction energy in kcal/mol
- CC(F)CF → C=CF.CF: 111, 29
- FCCS → C=S.CF: 88, 29
- COC(F)CC=O → CF.O=CCC=O: 82, 17
- CC(F)P(C)C → C/C=P/C.CF: 99, 31
- CC(F)C(F)F → CF.F/C=C/F: 120, 43
- COC(F)CC(C)=O → CC(=O)CC=O.CF: 83, 16